Substituent effects on [R]CCBr with cyanide (loss of bromide), calculated (electronic energies, gas phase; relative to the pair in contact; products in contact; lowest routes found; machine-learned potential, ±0.6 kcal/mol)

R = formyl: O=CCCBr.[C-]#N → C#N.C=CC=O.[Br-]

barrier, reaction energy (kcal/mol)
R = formyl, 6.9, -14.0
R = acetyl, 16.3, -12.5
R = isopropenyl, 16.5, -10.0
R = methylsulfonyl, 17.0, -17.4
R = trifluoromethoxy, 19.5, -20.5
R = dimethylamino, 19.8, -26.9
R = methylthio, 20.5, -14.1
R = cyanomethyl, 21.9, -10.8
R = 4-methylphenyl, 25.5, -22.0